Isomers, calculated energies in kcal/mol (gas phase, no zero-point energy; best shapes found; machine-learned potential)

| isomer | energy |
|---|---|
| C=C1OC=CC1N | 0.0 |
| C=C1OC[C@@H]2N[C@H]12 | 10.6 ± 0.5 |
| C[C@@]12OC[C@H]3[C@H]1N32 | 21.7 ± 0.5 |
| C=C1[CH-][NH+]=CCO1 | 25.5 ± 0.5 |
| C#C[C@H]1N[C@H]1CO | 38.4 ± 0.5 |

---

| isomer | energy |
|---|---|
| C=CC(=C=S)C(C)=O | 0.0 |
| CC(=O)C1=CCC1=S | 5.8 ± 0.6 |
| C=CC(=C=S)C(=C)O | 16.9 ± 0.6 |
| C=C/C(C=S)=C1/CO1 | 33.4 ± 0.6 |
| CC1=C2C(=S)C2CO1 | 45.8 ± 0.6 |

---

| isomer | energy |
|---|---|
| C[C@@]1(CF)CC[C@@H](N)O1 | 0.0 |
| CC(O)(CF)CCC=N | 8.9 ± 0.6 |
| CCC(C)(CF)OC=N | 10.2 ± 0.6 |
| C/C(=C\F)CCC(N)O | 12.5 ± 0.6 |
| CC(O)(CF)C/C=C/N | 12.7 ± 0.6 |
| C=C(CF)CCC(N)O | 15.7 ± 0.6 |

---

| isomer | energy |
|---|---|
| C=CC(C)CB=O | 0.0 |
| C=C1OBCC1C | 10.1 ± 0.5 |
| C[C@@]12C[C@@H]1CBO2 | 18.2 ± 0.5 |
| C[C@@]12CBO[C@@H]1C2 | 20.5 ± 0.5 |
| C=CC(=C)OBC | 25.4 ± 0.5 |
| C=C=C(C)CBO | 30.1 ± 0.5 |
| C#CC(C)CBO | 32.9 ± 0.5 |
| BOC(=C)C(=C)C | 35.4 ± 0.5 |
| C[C-]1O[B+]CC1C | 81.2 ± 2.1 |

---

| isomer | energy |
|---|---|
| C=C1CC2SCN12 | 0.0 |
| C=C1CC([S-])[N+]1=C | 16.1 ± 0.5 |
| C=C1CC=[S+]C[N-]1 | 18.1 ± 2.1 |
| C=C1CC=[N+]1C[S-] | 20.4 ± 0.5 |

---

| isomer | energy |
|---|---|
| C=C1CCNC1(N)CC | 0.0 |
| C=C(CCN)C(=N)CC | 6.9 ± 0.6 |
| C=C(CCN)/C(N)=C/C | 8.0 ± 0.7 |
| C=NC(N)(CC)C(=C)C | 14.2 ± 0.6 |
| CC[C@@]1(N)N2CC[C@@]21C | 27.6 ± 0.6 |
| C=C1[CH-]C[NH2+]C1(N)CC | 51.1 ± 0.7 |

---

| isomer | energy |
|---|---|
| CC1=CC(Cl)=CC1 | 0.0 |
| CC1=CC=C(Cl)C1 | 0.2 ± 0.5 |
| C=C1CC=C(Cl)C1 | 5.8 ± 0.5 |
| C=C1C(C)=CC1Cl | 25.7 ± 0.5 |
| C[C@@]12C=C(Cl)[C@@H]1C2 | 45.5 ± 0.5 |

---

| isomer | energy |
|---|---|
| C[C@@]1(F)S[C@H]1CP | 0.0 |
| C/C(F)=C(/S)CP | 2.1 ± 0.5 |
| C=C(F)C(S)CP | 5.4 ± 0.5 |

---

| isomer | energy |
|---|---|
| C1OCSCP1 | 0.0 |
| COCP1CS1 | 0.6 ± 0.4 |
| C=[PH]1CSCO1 | 5.2 ± 0.4 |
| OCSC1CP1 | 7.8 ± 0.4 |
| C=PCSCO | 8.0 ± 0.4 |
| C=PCOCS | 20.1 ± 0.4 |
| C=[O+]CPC[S-] | 69.7 ± 2.1 |

---

| isomer | energy |
|---|---|
| C=C([O-])Cc1ccco1 | 0.0 |
| [CH2-]/C(O)=C\c1ccco1 | 14.7 ± 0.4 |
| C=C(O)Cc1cc[c-]o1 | 29.7 ± 0.4 |
| C=C(O)Cc1c[c-]co1 | 36.2 ± 0.4 |
| C=C([CH2-])Oc1ccco1 | 40.4 ± 0.4 |
| [CH-]=C(O)Cc1ccco1 | 41.8 ± 0.4 |
| [CH-]=COC1=COC(=C)C1 | 68.0 ± 0.4 |